Isomers by computed energy, kJ/mol (gas phase, no zero-point energy; best shapes found)

| isomer | energy |
|---|---|
| C/C(O)=[O+]/C[Si](C)(C)Cl | 0 |
| CC(=O)[OH+]C[Si](C)(C)Cl | 67 ± 3 |
| C=C(O)[OH+]C[Si](C)(C)Cl | 161 ± 3 |

| isomer | energy |
|---|---|
| NC1=C(C=O)CC(C=C=O)=N1 | 0 |
| N=C=NC1=CC(=O)/C(=C/O)C1 | 41 ± 3 |
| NC1=NC2=CC(=O)C1(C=O)C2 | 274 ± 3 |

| isomer | energy |
|---|---|
| CC[C@@]1(N(O)S)OCO[C@H]1C | 0 |
| CC/C(C(C)OCO)=[N+](/[O-])S | 22 ± 3 |
| C=CC(CC)(OCO)N(O)S | 65 ± 3 |

| isomer | energy |
|---|---|
| C=C(N=C=O)C(=O)O | 0 |
| O=C=NC1COC1=O | 70 ± 2 |
| O=C=NC(=C=O)CO | 148 ± 2 |
| O=C/N=C1/COC1=O | 152 ± 2 |
| O=C=NC1=C(O)OC1 | 197 ± 2 |
| O=C1OCC12N=C2O | 242 ± 2 |

| isomer | energy |
|---|---|
| CCSSC(N)C=O | 0 |
| CCSS/C(N)=C\O | 12 ± 2 |
| CCSS[C@@H]1N[C@H]1O | 79 ± 2 |

| isomer | energy |
|---|---|
| C#CC1(O)CC=CC1 | 0 |
| C#CC(=C)CCC=O | 16 ± 1 |
| C#CC(=O)CCC=C | 25 ± 1 |
| C#C[C@@]12CC[C@@H](C1)O2 | 71 ± 1 |

| isomer | energy |
|---|---|
| [BH3-]/[N+](CC(=O)SC)=C(/C)O | 0 |
| [BH3-][NH+](CC(=O)SC)C(C)=O | 15 ± 3 |
| [BH3-][NH+](CC(=S)OC)C(C)=O | 70 ± 3 |

| isomer | energy |
|---|---|
| CC1CO[SiH2]C1=O | 0 |
| [SiH3]C1=CCOCO1 | 175 ± 2 |
| C=C(CO)C(=O)[SiH3] | 176 ± 2 |
| C1OCC1C1O[SiH2]1 | 223 ± 2 |
| O=C([SiH3])C1COC1 | 241 ± 2 |
| OC([SiH3])=C1COC1 | 266 ± 2 |
| OC(=[SiH2])C1COC1 | 350 ± 2 |

| isomer | energy |
|---|---|
| C=C1OC(=O)CN=C1C | 0 |
| C=C1NCC(=O)OC1=C | 42 ± 3 |
| C=C1OC([O-])=C[NH+]=C1C | 78 ± 3 |
| O=C1CNC2=C(CC2)O1 | 97 ± 3 |
| C#CC(=C)NCC(=O)O | 124 ± 3 |
| C=C1NC=C(O)OC1=C | 131 ± 3 |
| C=C1OCC(=N)C(=C)O1 | 139 ± 3 |
| C=C(O)C(=C)NC=C=O | 164 ± 3 |

| isomer | energy |
|---|---|
| C#CP(C=C=O)CC | 0 |
| C=C1C(=C=O)P1CC | 14 ± 2 |
| C#CP(C#CO)CC | 134 ± 2 |